Lowest calculated barriers found (gas phase, no zero-point energy; reactants and products apart; closed-shell steps only; machine-learned potential)

reactant: F[C@@H](OP)[C@@H]1CCCO1
product: F.PO/C=C1\CCCO1
reaction energy: 18.7 ± 0.6 kcal/mol
barrier: 62.5 ± 0.6 kcal/mol

reactant: F[C@@H](OP)[C@@H]1CCCO1
product: OCCC/C=C(/F)OP
reaction energy: 14.8 ± 0.6 kcal/mol
barrier: 79.5 ± 0.6 kcal/mol

reactant: F[C@@H](OP)[C@@H]1CCCO1
product: C=CC[C@H](O)[C@@H](F)OP
reaction energy: 9.7 ± 0.6 kcal/mol
barrier: 86.7 ± 0.6 kcal/mol

reactant: F[C@@H](OP)[C@@H]1CCCO1
product: OCC/C=C/C(F)OP
reaction energy: 12.7 ± 0.6 kcal/mol
barrier: 90.1 ± 0.6 kcal/mol

reactant: F[C@@H](OP)[C@@H]1CCCO1
product: F[C@@H]1CCCO[C@@H]1OP
reaction energy: -1.6 ± 0.6 kcal/mol
barrier: 101.4 ± 0.6 kcal/mol

---

reactant: C=C(F)/C(C=O)=C/NS
product: C=C(F)C(/C=N/S)=C/O
reaction energy: 2.6 ± 0.6 kcal/mol
barrier: 8.8 ± 0.6 kcal/mol

---

reactant: C1=C[C@H]2CO[C@@H]12.NCC=S
product: NC[C@@H]1S[C@H]2[C@@H]3OC[C@@H]3[C@H]21
reaction energy: -36.3 ± 0.7 kcal/mol
barrier: 28.0 ± 2.1 kcal/mol

reactant: C1=C[C@H]2CO[C@@H]12.NCC=S
product: NC[C@H](S)[C@@H]1C=C2CO[C@H]21
reaction energy: 1.9 ± 0.7 kcal/mol
barrier: 34.5 ± 0.7 kcal/mol

reactant: C1=C[C@H]2CO[C@@H]12.NCC=S
product: S=CCN[C@H]1C[C@H]2CO[C@H]21
reaction energy: -25.6 ± 0.7 kcal/mol
barrier: 45.2 ± 0.7 kcal/mol

reactant: C1=C[C@H]2CO[C@@H]12.NCC=S
product: S=CCN[C@H]1C[C@@H]2OC[C@H]12
reaction energy: -24.0 ± 0.7 kcal/mol
barrier: 45.7 ± 0.7 kcal/mol

reactant: C1=C[C@H]2CO[C@@H]12.NCC=S
product: S=CCN[C@@H]1C[C@H]2CO[C@H]21
reaction energy: -23.4 ± 0.7 kcal/mol
barrier: 48.7 ± 0.7 kcal/mol

reactant: C1=C[C@H]2CO[C@@H]12.NCC=S
product: S=CCN[C@@H]1C[C@@H]2OC[C@@H]21
reaction energy: -24.8 ± 0.7 kcal/mol
barrier: 50.3 ± 0.7 kcal/mol